Lowest calculated barriers found (gas phase, electronic energies; relative to separate molecules; products apart, ions in contact; closed-shell steps only)

Start: CC1=C(C=S)C1.O=C1C[C@H]2S[C@@H]12
1. C[C@@]12CC1=CSO[C@@]21C[C@H]2S[C@H]21; barrier 29 ± 1 kcal/mol, reaction energy -12 ± 1 kcal/mol
2. C[C@@]1(O[C@H]2C[C@H]3S[C@H]32)C=C1C=S; barrier 36 ± 1 kcal/mol, reaction energy 0 ± 1 kcal/mol
3. C[C@@]1([C@@]2(O)C[C@H]3S[C@H]32)C=C1C=S; barrier 37 ± 2 kcal/mol, reaction energy -13 ± 1 kcal/mol
4. C[C@@]1(O[C@@H]2C[C@H]3S[C@@H]23)CC1=C=S; barrier 41 ± 1 kcal/mol, reaction energy -13 ± 1 kcal/mol
5. C=C1C[C@]1(C=S)O[C@@H]1C[C@H]2S[C@@H]12; barrier 49 ± 1 kcal/mol, reaction energy -8 ± 1 kcal/mol


Start: O=CC1=CCC1.OCCP
1. O=CC1(PCCO)CCC1; barrier 39 ± 1 kcal/mol, reaction energy -30 ± 1 kcal/mol
2. O=C[C@H]1CC[C@@H]1OCCP; barrier 46 ± 1 kcal/mol, reaction energy -20 ± 1 kcal/mol
3. OCCPC(O)C1=CCC1; barrier 65 ± 1 kcal/mol, reaction energy -15 ± 1 kcal/mol
4. O=CC1(C(P)CO)CCC1; barrier 87 ± 1 kcal/mol, reaction energy -25 ± 1 kcal/mol


Start: CN[C@H](Cl)[C@H]1CO1
1. C/N=C/C1CO1.Cl; barrier 23 ± 1 kcal/mol, reaction energy 16 ± 1 kcal/mol
2. C/N=C\C1CO1.Cl; barrier 24 ± 1 kcal/mol, reaction energy 21 ± 1 kcal/mol
3. CN/C=C1/CO1.Cl; barrier 39 ± 1 kcal/mol, reaction energy 32 ± 1 kcal/mol
4. CNC(Cl)C(C)=O; barrier 65 ± 2 kcal/mol, reaction energy -27 ± 1 kcal/mol
5. CN/C(Cl)=C/CO; barrier 69 ± 1 kcal/mol, reaction energy -10 ± 1 kcal/mol
6. C[NH2+]/C=C1\CO1.[Cl-]; barrier 75 ± 1 kcal/mol, reaction energy 22 ± 1 kcal/mol
7. OC/C=C\NCCl; barrier 78 ± 2 kcal/mol, reaction energy -11 ± 1 kcal/mol


Start: NOC1(CC=O)C[SiH2]OC1=O
1. O=C1O[SiH2]C[C@]12C[C@@H](O)NO2; barrier 34 ± 1 kcal/mol, reaction energy -11 ± 1 kcal/mol
2. NO[C@]12CCO[Si@H](C1)OC2=O; barrier 45 ± 1 kcal/mol, reaction energy -41 ± 1 kcal/mol
3. NO[C@]12C=CO[C@@]1(O)O[SiH2]C2; barrier 46 ± 1 kcal/mol, reaction energy 11 ± 1 kcal/mol
4. O=CC[C@]12C[SiH2]O[C@@]1(O)NO2; barrier 58 ± 1 kcal/mol, reaction energy 15 ± 1 kcal/mol
5. NC(=O)O[SiH2]CC(=O)CC=O; barrier 64 ± 2 kcal/mol, reaction energy -54 ± 1 kcal/mol
6. NO.O=CCC1=C[SiH2]OC1=O; barrier 65 ± 1 kcal/mol, reaction energy 13 ± 1 kcal/mol


Start: C=C(C=S)C1OC=NC(=O)O1
1. C=C(C=O)C=S.O=C=NC=O; barrier 25 ± 1 kcal/mol, reaction energy 10 ± 1 kcal/mol
2. O=C1/N=C\O/C=C(/C=S)CO1; barrier 47 ± 1 kcal/mol, reaction energy 11 ± 1 kcal/mol
3. C=C(C=S)C(=O)OCN=C=O; barrier 62 ± 1 kcal/mol, reaction energy -10 ± 1 kcal/mol


Start: C=CC/C=C\N(C)C(=C)CC
1. C#CCC.C=CCC/C=N\C; barrier 77 ± 1 kcal/mol, reaction energy 33 ± 1 kcal/mol
2. C=C(CC)N1C=CCCCC1; barrier 104 ± 1 kcal/mol, reaction energy -20 ± 1 kcal/mol


Start: N[C@]1(CS)C(=S)[C@@H]1F
1. [NH2+]=C(CS)/C([S-])=C/F; barrier 4 ± 1 kcal/mol, reaction energy -19 ± 1 kcal/mol
2. [NH2+]=C(CS)/C([S-])=C\F; barrier 11 ± 1 kcal/mol, reaction energy -19 ± 1 kcal/mol


Start: C=C(N)C=S.CP1CCOC1
1. CP1COCC1C/C(N)=C\S; barrier 47 ± 1 kcal/mol, reaction energy -16 ± 1 kcal/mol
2. CP1CCOC1C/C(N)=C\S; barrier 49 ± 1 kcal/mol, reaction energy -20 ± 1 kcal/mol
3. N/C(=C/S)CCP1CCOC1; barrier 50 ± 1 kcal/mol, reaction energy -16 ± 1 kcal/mol


Start: CN1CN(N)CC1(N)O
1. CN1CN(N)CC1=N.O; barrier 38 ± 1 kcal/mol, reaction energy 6 ± 1 kcal/mol
2. CN1CN(N)CC1=O.N; barrier 39 ± 1 kcal/mol, reaction energy -6 ± 1 kcal/mol
3. CN1CN(N)C=C1N.O; barrier 41 ± 1 kcal/mol, reaction energy 19 ± 1 kcal/mol
4. CNCN(N)CC(=N)O; barrier 48 ± 1 kcal/mol, reaction energy 6 ± 1 kcal/mol
5. CNCN(N)/C=C(/N)O; barrier 79 ± 1 kcal/mol, reaction energy 17 ± 1 kcal/mol
6. CN(N)CN(C)C(=N)O; barrier 98 ± 1 kcal/mol, reaction energy 1 ± 1 kcal/mol


Start: C[C@H]1[C@@H]([C@](C)(N)Br)N1C
1. CC(=[NH2+])[C@@H]1[C@H](C)N1C.[Br-]; barrier 23 ± 1 kcal/mol, reaction energy 14 ± 1 kcal/mol
2. CC(=N)Br.CC1CN1C; barrier 114 ± 1 kcal/mol, reaction energy 20 ± 1 kcal/mol


Start: FC1=C=C(Cl)SCNO1
1. O=C(F)C1=C(Cl)SCN1; barrier 17 ± 2 kcal/mol, reaction energy -91 ± 1 kcal/mol
2. C=NOC(F)=C=C(S)Cl; barrier 31 ± 1 kcal/mol, reaction energy -5 ± 1 kcal/mol
3. C=NO/C(F)=C/C(=S)Cl; barrier 41 ± 1 kcal/mol, reaction energy -31 ± 1 kcal/mol


Start: BCOCN=C.CC1CC(Br)=N1
1. BCO/C=N/CN1[C@H](C)C[C@H]1Br; barrier 30 ± 1 kcal/mol, reaction energy -33 ± 1 kcal/mol
2. BCO/C=N/C[C@]1(Br)C[C@H](C)N1; barrier 34 ± 1 kcal/mol, reaction energy -38 ± 1 kcal/mol
3. C=NCOCBCC(C)/N=C/Br; barrier 46 ± 1 kcal/mol, reaction energy -33 ± 1 kcal/mol